Calculated relative energies of isomers, kcal/mol (gas phase, no zero-point energy; best shapes found; from a machine-learned potential, ±0.6 kcal/mol)

CC1C(O)=NCN1P  0.0
C=NC(O)/C(C)=N/P  18.7
CN1[C@H](O)[C@]1(C)N=P  41.0
C=NC1O[PH2]2NC12C  51.2

C=NSC(=O)C=O  0.0
C=NOC(=S)C=O  28.7
C=NOC1SC1=O  37.4